Calculated relative energies of isomers, kcal/mol (gas phase, no zero-point energy; best shapes found; ±0.6 kcal/mol)

CB(C)C(=O)N=N < CB(C)C1=NNO1 < C[B-](C)=C1[NH+]=NO1 < CB(C)[N+]1=[C-]ON1 < CB(C)C#[N+]N[O-]
0.0, 31.9, 36.1, 42.8, 60.6

C/C(CF)=N\C1CS1 < C=C(CF)/N=C/CS < C=C(CF)N/C=C/S
0.0, 1.8, 4.5

CCC(O)(C#N)C(C)=S < CC/C(C#N)=C(/C)SO < CC(SO)C1(C#N)CC1 < CC[C@H](C#N)[C@@]1(C)OS1
0.0, 7.5, 17.3, 18.7

N=C1CCP(N)C1O < NP1[C@H](O)[C@@]2(N)C[C@@H]12 < N=PC(O)C1(N)CC1
0.0, 24.4, 31.2